Computed reactions and their energies (electronic energies, gas phase; products apart; closed-shell steps only)

product, reaction energy (kcal/mol)

From CC1(C)C=COC1F
CC1(C)C[C]OC1F	42.8 ± 0.6  ([1,2] hydrogen shift)
CC1(C)CC=[O+][C-]1F	53.4 ± 2.1  (hydrogen shift)
CC1(C)[CH-][O+]=CC1F	53.3 ± 0.6
C[C@@H]1OC=C[C@@]1(C)F	1.1 ± 0.6
C[C@@]12C[C@@H]1CO[C@H]2F	5.1 ± 0.6
C=CC(C)(C)C(=O)F	-8.9 ± 0.6
From CC/N=C(\OC)C(C)Cl
CCN/C(OC)=C(\C)Cl	9.7 ± 0.6  ([1,3] hydrogen shift)
C/C=N\C(=C/C)OC.Cl	20.9 ± 0.6  (loss of hydrogen chloride)
C.C/C=N/C(=O)C(C)Cl	-5.0 ± 0.6  (loss of methane)
CC/N=C(/CCCl)OC	0.8 ± 0.6
C=C.COC(=N)C(C)Cl	14.7 ± 0.6  (loss of ethylene)
C=O.CC/N=C/C(C)Cl	17.4 ± 0.6  (loss of formaldehyde)
From S=CC[C@@H]1CC[C@@H]1CS
S/C=C\[C@@H]1CC[C@@H]1CS	-0.8 ± 0.6  ([1,3] hydrogen shift)
C=C1CCC1CC=S.S	20.8 ± 0.6  (loss of hydrogen sulfide)